Calculated barriers for different R in [R]CC(=O)C=C with ethanol (addition) (electronic energies, gas phase; relative to separate molecules; lowest routes found)

R = methylsulfonyl: C=CC(=O)CS(C)(=O)=O.CCO → C=CC(O)(CS(C)(=O)=O)OCC

R,barrier / kJ/mol,reaction energy / kJ/mol
methyl,148 ± 2,-37 ± 2
oxiranyl,148 ± 2,-31 ± 2
propargyl,160 ± 2,-37 ± 2
methylsulfinyl,172 ± 3,-32 ± 3
methylsulfonyl,186 ± 4,-38 ± 4